Isomers by computed energy, kcal/mol (electronic energies, gas phase; best shapes found)

N=C(Cl)C(=S)CO < S=C1CONC1Cl < SC1=C(Cl)NOC1 < C=C([S-])C(Cl)[NH+]=O < [S-]C1=CO[NH2+]C1Cl
0.0, 31.4 ± 0.5, 35.9 ± 0.5, 66.6 ± 2.1, 69.9 ± 0.5

CSCCC(N)=O < NC1(O)CCSC1 < CSCCC(=N)O < CSC/C=C(/N)O < CSC/C=C(\N)O
0.0, 7.1 ± 0.5, 11.5 ± 0.5, 21.1 ± 0.5, 21.4 ± 0.5

C1CCSCC1 < CC1CCSC1 < C=CCCSC < CS[C@H]1C[C@@H]1C < CSCC1CC1
0.0, 0.6 ± 0.4, 22.3 ± 0.4, 25.6 ± 0.4, 27.6 ± 0.4

O=C1NC(S)C=NO1 < OC1=NC(S)C=NO1 < O=C=NC(S)/C=N\O < OC1=[NH+]C([S-])C=NO1 < O=C1[NH2+]C([S-])C=NO1
0.0, 11.2 ± 0.6, 11.8 ± 0.6, 36.7 ± 0.6, 38.7 ± 0.6

CC[C@H]1C(=O)S[C@H]1/C=N/C < CCC(=O)/C=C(S)/C=N/C < C/N=C/[C@H](S)[C@H]1CCC1=O < C/N=C/C(S)C1(C=O)CC1 < C/N=C/[C@H](S)[C@H]1C[C@@H]1C=O < C/N=C/[C@@H]1S[C@]2(O)CC[C@H]12 < CN[C@@H]1OC2=CC[C@@H]2[C@H]1S
0.0, 6.5 ± 0.7, 15.1 ± 0.7, 21.9 ± 0.7, 23.7 ± 0.7, 26.0 ± 0.7, 38.0 ± 0.7

S=C(Cl)C1=C(S)CNC1 < S=C1CNC/C1=C(/S)Cl < SC1=CNC/C1=C(/S)Cl
0.0, 0.5 ± 0.6, 3.5 ± 0.6

CC(=O)CN(C#[NH+])[N+](=O)[O-] < CC(=[OH+])CN(C#N)[N+](=O)[O-] < C=C(O)CN(C#[NH+])[N+](=O)[O-]
0.0, 8.4 ± 0.7, 11.0 ± 0.7

CCC1CC[Si](C)(C)O1 < CC(=O)CC[Si](C)(C)C < C[Si](C)(C)CCCC=O < C[Si](C)(C)C/C=C/CO < C[Si](C)(C)[C@H]1C[C@H]1CO < C[Si](C)(C)CCC1CO1
0.0, 23.9 ± 0.6, 31.0 ± 0.6, 40.6 ± 0.6, 48.0 ± 0.6, 52.6 ± 0.6

CC1=NO[C@H](C)[C@@H]1Br < C=CC(Br)/C(C)=N\O < C=C1NO[C@H](C)[C@@H]1Br < CC/C(Br)=C(/C)N=O < C/C=C(\Br)C(C)N=O
0.0, 15.9 ± 0.6, 19.4 ± 0.6, 26.1 ± 0.6, 31.3 ± 0.6

OCCC(=S)CS < SCC1CCOS1 < OC/C=C(/S)CS < SCC1(S)CCO1
0.0, 5.2 ± 0.5, 5.9 ± 0.5, 10.3 ± 0.5